Calculated start, saddle point and product (gas phase, no zero-point energy; ±5 kJ/mol)

CON1CC1O → CO/N=C(/C)O

Start (Å)
C 0.1 -2.1 -0.1
O -0.6 -0.9 0.2
N 0.3 0.1 0.4
C 0.3 1.0 -0.8
C -0.5 1.4 0.3
O -0.0 2.4 1.1
H 0.9 -2.3 0.7
H 0.6 -1.9 -1.1
H -0.6 -2.9 -0.2
H 1.3 1.5 -1.0
H -0.2 0.5 -1.7
H -1.5 1.2 0.3
H -0.2 2.3 2.0

Saddle point (Å), 212 kJ/mol above the start
C 0.1 -2.1 1.1
O -0.2 -0.7 1.0
N 0.3 -0.3 -0.3
C 0.7 2.0 -1.2
C -0.1 1.0 -0.5
O -1.0 1.6 0.4
H 1.1 -2.3 1.0
H -0.5 -2.6 0.4
H -0.3 -2.4 2.1
H 1.5 1.6 -1.7
H 0.2 2.8 -1.7
H -0.6 0.8 -1.5
H -1.4 0.9 0.9

Product (Å), -155 kJ/mol from the start
C 0.2 -2.0 1.4
O -0.3 -0.7 1.1
N 0.3 -0.3 -0.1
C 0.3 1.6 -1.7
C -0.2 0.9 -0.4
O -1.2 1.5 0.2
H 1.3 -1.9 1.5
H -0.0 -2.7 0.6
H -0.2 -2.3 2.3
H 1.1 1.0 -2.1
H 0.6 2.6 -1.4
H -0.6 1.7 -2.4
H -1.4 0.9 1.0

Bond lengths, start to saddle to product (Å; atoms in order): N3–C4 1.49, 2.48, 2.40; C5–H12 1.08, 1.16, 2.12; C4–H12 2.20, 1.73, 1.09